Substituent effects on [R]C(O)S (loss of hydrogen), calculated (electronic energies, gas phase; products apart; closed-shell steps only; lowest routes found; from a machine-learned potential, ±0.3 kcal/mol)

R = mercapto: OC(S)S → OC(=S)S.[H][H]

| R | barrier relative to R = H (kcal/mol) | reaction energy (kcal/mol) |
|---|---|---|
| tert-butyl | -5.6 | 18.1 |
| trimethylsilyl | -5.4 | 17.6 |
| ethyl | -4.3 | 18.4 |
| aminomethyl | -3.4 | 19.8 |
| methyl | -3.1 | 18.1 |
| hydroxy | -1.7 | 10.8 |
| methoxymethyl | -0.2 | 21.2 |
| H | 0.0 | 20.7 |
| mercapto | 0.1 | 15.5 |
| dimethylphosphino | 1.8 | 21.4 |
| fluoro | 3.1 | 21.1 |
| bromo | 8.1 | 23.1 |
(R = H: 77.9 kcal/mol)